Computed reactions and their energies (gas phase, electronic energies; products apart; from a machine-learned potential, ±3 kJ/mol)

ClCC1(/[CH:3]=C\[OH:4])C[C:2]1=[O:1] → ClC[C@]12C[C@@:2]1([OH:1])[C@@H:3]2C=[O:4] (rearrangement): broken O4–H5; formed O1–H5, C2–C3; reaction energy 40 kJ/mol

O/[CH:4]=C\[C:3]1(CCl)C(=[O:1])[CH2:2]1 → O[CH:4]1C=[C:3](CCl)C(=[CH2:2])[O:1]1 ([3,3] sigmatropic shift): broken C2–C3; formed O1–C4; reaction energy -118 kJ/mol

O=[C:1]1[CH2:2][C:3]1(/C=C\O)CCl → O/C=C\[C:3](CCl)=[CH2:2].[O+]#[C-:1] (retro-[2+1] cycloaddition): broken C1–C2, C1–C3; reaction energy -68 kJ/mol

ClCC1(/[CH:3]=C\[OH:4])C[C:2]1=[O:1] → ClC[C@]12C[C@@:2]1([OH:1])[C@H:3]2C=[O:4] (rearrangement): broken O4–H5; formed O1–H5, C2–C3; reaction energy 59 kJ/mol

CC[C@:1]1([SiH3:2])[BH:3][C@@H:4](N)[O:5]1 → CC[C:1]([BH-:3]([SiH3:2])[CH:4]=[NH2+])=[O:5] (rearrangement): broken C1–Si2, C4–O5; formed Si2–B3; reaction energy -104 kJ/mol

C[CH2:1][C@:2]1([SiH3])[BH:3][C@@H:4](N)[O:5]1 → C[CH:1]([C:2]([SiH3])=[O:5])[BH2-:3][CH:4]=[NH2+] (rearrangement): broken C1–H6, C2–B3, C4–O5; formed C1–B3, B3–H6; reaction energy -48 kJ/mol

CC/C(=N\S)C(=O)C[C:1]#C[OH:2] → CC/C(=N\S)C(=O)C[CH:1]=C=[O:2] (rearrangement): broken O2–H3; formed C1–H3; reaction energy -127 kJ/mol

CC/C(=N\S)C(=[O:1])[CH2:2][C:3]#[C:4]O → CC/C(=N\S)c1[o:1][c:4](O)[cH:3][cH:2]1 (rearrangement): broken C2–H5; formed O1–C4, C3–H5; reaction energy -172 kJ/mol

CC/C(=N\S)[C:1](=[O:2])[CH2:3]C#[C:4]O → CC/C(=N\S)[CH:1]1[O:2][C:4](O)=C=[CH:3]1 (rearrangement): broken C3–H5; formed C1–H5, O2–C4; reaction energy 46 kJ/mol